Lowest calculated barriers found (electronic energies, gas phase; products apart; closed-shell steps only; from a machine-learned potential)

product, reaction energy, barrier (kcal/mol)

Start: CC(=O)C(=S)C(C)(C)O
CC(C)=O.CC(O)=C=S	31.8 ± 0.6	46.9 ± 0.6  (loss of acetone)
CC1(C)OC(C)(O)C1=S	9.6 ± 0.6	48.6 ± 0.6
C=C(C)O.CC(O)=C=S	42.8 ± 0.6	63.9 ± 0.6
C=C(C)C(=S)C(C)=O.O	13.1 ± 0.6	70.0 ± 0.6  (loss of water)
C.CC(=O)C(=S)C(C)=O	13.3 ± 0.6	91.0 ± 0.7  (loss of methane)

Start: COCN(C)SC
C=S.CNCOC	18.9 ± 0.5	55.0 ± 0.5
C=O.CSN(C)C	15.2 ± 0.5	70.5 ± 0.5  (loss of formaldehyde)
C.CSN(C)C=O	-17.0 ± 0.5	99.4 ± 0.5  (loss of methane)

Start: C[C@H]1O[C@@](C)(N=O)[C@H]1O
C/C(=N\O)OC(C)C=O	-28.9 ± 0.6	29.3 ± 0.6
C/C(=[NH+]\[O-])OC(C)C=O	-10.2 ± 0.6	40.4 ± 0.7
C=C(N=O)[C@@H](O)[C@@H](C)O	-6.4 ± 0.6	68.0 ± 0.7

Start: FC(F)(F)O/C=C/C[SiH3]
FC(F)(F)/[O+]=C\CC[SiH2-]	56.8 ± 2.1	66.5 ± 2.1  ([1,3] hydrogen shift)
C=CC([SiH3])OC(F)(F)F	4.8 ± 0.6	67.9 ± 0.6  ([1,3] shift of a group)
F/C=C/C[SiH3].O=C(F)F	11.8 ± 0.6	75.2 ± 0.6
C#CC[SiH3].OC(F)(F)F	24.6 ± 0.6	76.8 ± 0.6
C=C[CH-][O+]=C(F)F.F[SiH3]	44.0 ± 2.1	84.3 ± 0.6
FC(F)(F)OCC1C[SiH2]1	8.7 ± 0.6	84.5 ± 0.7
FC(F)F.O=C=CC[SiH3]	16.2 ± 0.6	87.7 ± 2.1

Start: C=CCC(C=C)S(C)=O
C=C/C=C/C=C.CSO	10.7 ± 0.6	33.2 ± 0.6
C=CC/C=C\C.C=S=O	16.5 ± 0.6	41.1 ± 0.6
C=CCC/C=C/S(C)=O	0.2 ± 0.6	47.0 ± 0.7  ([3,3] sigmatropic shift)
C=CCC(C=C)[S+]([CH2-])O	28.3 ± 0.6	51.8 ± 0.6  ([1,3] hydrogen shift)
C=CC[C-](C=C)[S+](C)O	23.0 ± 0.6	52.3 ± 0.6  ([1,3] hydrogen shift)
CS(=O)C1=CCCCC1	-24.4 ± 0.6	66.8 ± 0.7
C=CC1CCCO[S+]1[CH2-]	16.7 ± 0.6	77.0 ± 0.6
C=C[C-]1CCCO[S+]1C	19.2 ± 0.6	96.6 ± 0.6

Start: CC(CC(=O)O)/N=C/N
CC(CC(=O)O)NC=N	-0.1 ± 0.6	50.5 ± 0.6  ([1,3] hydrogen shift)
CC1=N[C@H](N)O[C@@H](O)C1	17.8 ± 0.6	78.5 ± 0.7
CC(C)/N=C/N.O=C=O	-3.3 ± 0.6	79.5 ± 0.6  (loss of carbon dioxide)
CC1=NC(N)C(O)(O)C1	9.2 ± 0.6	85.2 ± 0.6
CC1(/N=C/N)CC1(O)O	38.0 ± 0.6	97.0 ± 0.7

Start: C=CC(CO)ON
C/C=C/ON.C=O	17.2 ± 0.5	46.6 ± 0.5  (loss of formaldehyde)
C/C=C\ON.C=O	16.9 ± 0.5	48.2 ± 0.5  (loss of formaldehyde)
C/C=C\CO.N=O	25.0 ± 0.5	49.9 ± 0.6
OCC1CCNO1	-16.5 ± 0.5	63.0 ± 0.5
C[C@H]1OC[C@@H]1ON	5.3 ± 0.5	68.4 ± 0.5

Start: C=CC(S(C)=O)S(C)(=O)=O
C=CC([S+](C)O)=S(C)(=O)[O-]	17.7 ± 0.7	46.5 ± 0.7  ([1,3] hydrogen shift)
C=CC(S(C)=O)=S(C)(=O)O	38.4 ± 0.7	58.2 ± 0.7  ([1,3] hydrogen shift)
C=CC=S(C)(=O)O.C=S=O	56.0 ± 0.7	60.6 ± 0.7
C=S1(=O)OCCC1S(C)=O	37.2 ± 0.7	80.7 ± 2.1

Start: C/C=C(/F)C1=NC1
C=C/C(F)=C1/CN1	6.0 ± 0.5	39.1 ± 0.5  ([1,5] hydrogen shift)
C=N[C]/C(F)=C\C	12.5 ± 0.5	49.9 ± 0.5  (ring opening)
C=CC1(F)N=C1C	-8.4 ± 0.5	53.4 ± 2.1
[C-]#[N+]C/C(F)=C\C	-15.1 ± 0.5	59.9 ± 0.5
CC#CC1=NC1.F	23.5 ± 0.5	78.1 ± 0.5  (loss of hydrogen fluoride)
CC/C(F)=C1C=N\1	15.8 ± 0.5	84.3 ± 0.5  ([1,5] hydrogen shift)

Start: [SiH3]C/C=C/c1cccs1
C1=CS/C(=C/C2C[SiH2]2)C1	31.2 ± 0.6	56.5 ± 0.6
[SiH2-]CC/C=C1\C=CC=[S+]1	48.4 ± 2.1	60.5 ± 2.1  ([1,3] hydrogen shift)
[SiH3]C/C=C/C=C=CC=S	48.4 ± 0.6	103.5 ± 0.6
C=C=CC(=S)/C=C/C[SiH3]	46.6 ± 0.6	109.1 ± 0.7

Start: CNC(C)(C=S)N=O
C/C(C=S)=N\O.C=N	-3.9 ± 0.6	32.7 ± 0.6
C/C(=C\S)N=O.C=N	10.7 ± 0.6	41.5 ± 0.6
C=NC(C)(CS)N=O	-3.1 ± 0.6	59.5 ± 0.6

Start: C[C@]1(C2(F)CC2)O[C@@H]1O
CC(O)(C=O)C1(F)CC1	-17.1 ± 0.6	37.5 ± 0.6
CC(C(=O)O)C1(F)CC1	-36.9 ± 0.6	49.0 ± 0.6